Isomers by computed energy, kJ/mol (gas phase, no zero-point energy; best shapes found; ±3 kJ/mol)

| isomer | energy |
|---|---|
| COC/[O+]=C(/C)CCBr | 0 |
| C=[O+]COC(C)CCBr | 45 |
| COC[O+]1[C@@H](C)[C@@]1(C)Br | 114 |

| isomer | energy |
|---|---|
| CC1C(=O)C(=S)OC1=S | 0 |
| OC1=CCC(=S)OC1=S | 11 |
| O=C1CCC(=S)OC1=S | 23 |
| O=C1C(=S)O[C@@]2(S)C[C@@H]12 | 74 |
| O=C(C(O)=S)C1CC1=S | 110 |
| O=C(S)C(=O)C1C=C1S | 165 |
| OC1=C2CC2(S)OC1=S | 224 |